[1,3] shift of a group: 8 computed examples (electronic energies, gas phase; closed-shell steps only; from a machine-learned potential, ±2 kJ/mol)

(barrier, reaction energy; kJ/mol)
CSC(=O)CCO>>COC(=S)CCO  280  58
O=C(C[N+](=O)[O-])SCCO>>C=[N+]([O-])OC(=O)SCCO  240  56
CCSC(C)=O>>CCOC(C)=S  256  50
CSC(=O)CC(F)(F)F>>COC(=S)CC(F)(F)F  267  55
COCCC(=O)SC>>COCCC(=S)OC  269  58
CSC(=O)CC(C)(C)C>>COC(=S)CC(C)(C)C  269  59
C/C=N/C(O)/N=C/F>>CC(O)/N=C/N=C/F  261  2
C/C(F)=C(\C(=O)F)P(C)C>>CP(C)C(=C=O)C(C)(F)F  193  18